Reactions found by calculation (gas phase, no zero-point energy; relative to separate molecules; ±0.5 kcal/mol)

C1=[CH:3]C[CH:4]=C1.C=CC/[CH:1]=[CH:2]/C=O → C=CC[C@H:1]1[C@H:2](C=O)[C@@H:4]2C=C[C@H:3]1C2 ([4+2] cycloaddition): formed C1–C3, C2–C4; Ea = 16.4 kcal/mol, ΔE -24.5 kcal/mol

C1=[CH:3]C[CH:4]=C1.O=C/C=C/C[CH:1]=[CH2:2] → O=C/C=C/C[C@@H:1]1[CH2:2][C@@H:4]2C=C[C@H:3]1C2 ([4+2] cycloaddition): formed C1–C3, C2–C4; Ea = 24.3 kcal/mol, ΔE -28.6 kcal/mol